Lowest calculated barriers found (gas phase, no zero-point energy; reactants and products apart; machine-learned potential)

**C=C/N=C\O.CC(F)(Cl)C=S**

| product | barrier (eV) | reaction energy (eV) |
|---|---|---|
| C=C=N[C@@H](O)SC[C@](C)(F)Cl | 1.27 ± 0.03 | -0.48 ± 0.03 |
| C=CN(C=O)SCC(C)(F)Cl | 1.39 ± 0.03 | -1.28 ± 0.03 |
| C/C=N\[C@@H](O)C[C@](F)(Cl)C=S | 2.71 ± 0.03 | -0.54 ± 0.03 |

**CSC(C)C(=N)CF**

| product | barrier (eV) | reaction energy (eV) |
|---|---|---|
| C/C=C(/N)CF.C=S | 1.74 ± 0.02 | +1.36 ± 0.02 |
| C/C=C(\N)CF.C=S | 1.80 ± 0.02 | +1.27 ± 0.03 |
| CS/C(C)=C(\N)CF | 2.91 ± 0.02 | +0.06 ± 0.02 |
| CS[C@@H]1C[C@@]1(N)CF | 3.33 ± 0.09 | +0.60 ± 0.02 |
| CF.CSC(C)C#N | 3.91 ± 0.03 | +0.44 ± 0.02 |